Calculated reaction path (gas phase, electronic energies; ±2 kJ/mol)

C=C(/C=C/N)OCC → C=C.CC(=O)/C=C/N (loss of ethylene)

Start (Å)
C 1.45 -0.68 -1.59
C 0.34 -0.31 -0.95
C -0.29 0.99 -1.10
C -1.51 1.27 -0.61
N -2.14 2.51 -0.67
O -0.32 -1.22 -0.13
C -0.09 -1.01 1.26
C 1.24 -1.58 1.71
H 1.93 -0.00 -2.28
H 1.86 -1.67 -1.46
H 0.26 1.74 -1.65
H -2.06 0.51 -0.08
H -3.14 2.48 -0.69
H -1.76 3.15 -1.35
H -0.15 0.05 1.49
H -0.91 -1.52 1.76
H 1.29 -2.64 1.49
H 1.35 -1.44 2.79
H 2.06 -1.07 1.21

Saddle point (Å), 179 kJ/mol above the start
C 1.35 -0.88 -1.22
C 0.05 -0.42 -0.98
C -0.25 1.01 -1.01
C -1.42 1.47 -0.55
N -1.79 2.80 -0.45
O -0.79 -1.24 -0.46
C -0.21 -1.52 1.43
C 1.19 -1.38 1.48
H 2.09 -0.20 -1.63
H 1.48 -1.93 -1.42
H 0.50 1.68 -1.42
H -2.14 0.76 -0.16
H -2.77 2.99 -0.45
H -1.25 3.45 -1.00
H -0.84 -0.71 1.77
H -0.66 -2.49 1.39
H 1.77 -2.29 1.60
H 1.59 -0.52 2.00
H 1.49 -1.05 0.24

Product (Å), -8 kJ/mol from the start
C 1.15 -1.08 -1.57
C -0.25 -0.65 -1.22
C -0.46 0.80 -1.07
C -1.69 1.27 -0.77
N -2.02 2.57 -0.55
O -1.14 -1.46 -1.06
C 0.35 -1.08 2.03
C 1.59 -1.08 2.52
H 1.51 -0.54 -2.45
H 1.17 -2.15 -1.76
H 0.38 1.47 -1.21
H -2.49 0.55 -0.65
H -2.99 2.82 -0.61
H -1.38 3.28 -0.83
H -0.28 -0.20 2.08
H -0.08 -1.95 1.55
H 2.21 -1.96 2.46
H 2.01 -0.21 2.99
H 1.81 -0.84 -0.74

Bond lengths, start to saddle to product (Å; atoms in order): O6-C7 1.43, 1.99, 3.45; C8-H19 1.09, 1.32, 3.28; C1-H19 2.90, 1.48, 1.09